Isomers by computed energy, kcal/mol (gas phase, no zero-point energy; best shapes found; from a machine-learned potential)

isomer,energy
CC(=O)NCC(=O)CS(C)(=O)=O,0.0
CC(=O)N/C=C(\O)CS(C)(=O)=O,5.7 ± 0.8
C=S(=O)(O)CC(=O)CNC(C)=O,48.3 ± 0.8
C=S1(=O)CC(O)(CNC(C)=O)O1,52.5 ± 0.8

isomer,energy
CC(=O)NCC(=O)CCC=O,0.0
CC(=O)NCC(=O)/C=C/CO,9.9 ± 0.8
CC(=O)NCC(=O)CC1CO1,21.8 ± 0.8
CC(=O)NC/C(O)=C/C1CO1,28.3 ± 0.8
C=C(O)NCC(=O)CC1CO1,49.4 ± 0.8

isomer,energy
N#C/C=C(\C#CCl)N=O,0.0
N=C=C1ON=C1C#CCl,29.1 ± 0.6
N=C=C=C(C#CCl)N=O,38.7 ± 0.6
O=NC1=C=C(Cl)NC#C1,65.0 ± 2.1

isomer,energy
C[C@H]1C[SiH2]N[C@@H]1C,0.0
CC1N[SiH2]C1(C)C,18.6 ± 0.5
C=C(C)C(C)N[SiH3],24.3 ± 0.5
CC1N([SiH3])C1(C)C,32.8 ± 0.5